Hydrogen shift, calculated (electronic energies, gas phase; closed-shell steps only)

(barrier, reaction energy; kcal/mol)
- CC1(C)C[C@H]2C[C@@H]1CN2 → CC1(C)C[C@H]2[CH-][C@@H]1C[NH2+]2: 75 ± 1, 69 ± 1
- Cc1ccc(CN[O-])cc1 → Cc1[c-]cc(CNO)cc1: 70 ± 1, 19 ± 1
- [O-]NCc1ccc(C(F)(F)F)cc1 → ONCc1c[c-]c(C(F)(F)F)cc1: 62 ± 1, 15 ± 1
- CN1CPC(O)=C1C(=O)O → C[NH+]1CP=C(O)/C1=C(\[O-])O: 38 ± 1, 13 ± 1
- C[C@H]1O[C@H](F)[C@@H]1C#N → C[C@H]1[OH+][C@H](F)[C-]1C#N: 83 ± 1, 70 ± 1
- C[C@H]1C[C@H]([C@@H](C)CN)CN1 → C[C@H]1[CH-][C@H]([C@@H](C)CN)C[NH2+]1: 79 ± 1, 73 ± 1
- C=NC1C=C(F)OC1 → C=NC1[CH-][O+]=C(F)C1: 73 ± 1, 49 ± 2
- C/C=C1/N[C@H](C)[C@@H](Br)S1 → C/C=C1/[NH2+]C(C)[C-](Br)S1: 72 ± 1, 64 ± 1
- CCCC1=NNCO1 → CCCC1[N-][NH+]=CO1: 64 ± 1, 31 ± 1
- [O-]NCc1ccccc1 → ONCc1c[c-]ccc1: 66 ± 1, 21 ± 1
- C[Si]1(Cl)NCCC=C1P → C[Si]1(Cl)[NH2+]CC=C[C-]1P: 62 ± 1, 37 ± 1
- C=C1OC=CN(C)C1Cl → C=C1OCC=[N+](C)[C-]1Cl: 51 ± 1, 27 ± 1